Computed barriers for different R in [R]C(O)C(C)=O ([1,3] hydrogen shift) (gas phase, no zero-point energy; closed-shell steps only; lowest routes found; from a machine-learned potential, ±1.7 kJ/mol)

R = 2-furyl: CC(=O)C(O)c1ccco1 → C=C(O)C(O)c1ccco1

| R | barrier relative to R = H (kJ/mol) | reaction energy (kJ/mol) |
|---|---|---|
| trimethylsilyl | -9 | 64 |
| nitro | -7 | 48 |
| methyl | -1 | 57 |
| ethyl | 0 | 54 |
| formyl | 0 | 49 |
| H | 0 | 55 |
| aminomethyl | 1 | 43 |
| methoxymethyl | 1 | 48 |
| propargyl | 1 | 48 |
| chloromethyl | 2 | 54 |
| fluoromethyl | 3 | 59 |
| dihydroxyboryl | 4 | 67 |
| cyanomethyl | 4 | 51 |
| oxiranyl | 5 | 48 |
| carbamoyl | 6 | 50 |
| vinyl | 6 | 55 |
| 2-furyl | 7 | 54 |
| hydroxy | 7 | 48 |
| chloro | 9 | 56 |
| fluoro | 9 | 49 |
| methoxycarbonyl | 9 | 50 |
| trifluoromethoxy | 10 | 52 |
| cyano | 11 | 58 |
| difluoromethyl | 12 | 53 |
| 2-hydroxyethyl | 12 | 62 |
| dimethylphosphino | 12 | 67 |
| hydroxymethyl | 12 | 63 |
| ethynyl | 13 | 56 |
| trifluoromethyl | 14 | 55 |
| cyclobutyl | 15 | 59 |
| allyl | 18 | 64 |
| methoxy | 19 | 52 |
| amino | 32 | 56 |
(R = H: 296 kJ/mol)